Lowest calculated barriers found (gas phase, no zero-point energy; reactants and products apart; closed-shell steps only; machine-learned potential)

# CC[C@@]12CC=N[SiH2][C@@H]1C2

| product | reaction energy (kJ/mol) | barrier (kJ/mol) |
|---|---|---|
| C/C=C1\CC=N[SiH2]CC1 | -14 ± 3 | 312 ± 9 |
| C/C=C1/CC=N[SiH2]CC1 | -13 ± 3 | 324 ± 9 |
| CCC1=CC=N[SiH2]CC1 | -22 ± 3 | 336 ± 3 |
| CCC1C=C[SiH2]N=CC1 | -4 ± 3 | 355 ± 3 |
| CC[C@@H]1CC=N[Si@@H]2C[C@H]12 | 35 ± 3 | 374 ± 9 |
| C=C=N[SiH2][C@@H]1C[C@H]1CC | 75 ± 3 | 388 ± 3 |

---

# OC1(CS)C=CNO1

| product | reaction energy (kJ/mol) | barrier (kJ/mol) |
|---|---|---|
| [O-]/[NH+]=C\C=C(/O)CS | -8 ± 2 | 131 ± 2 |
| N=C[C@@H]1O[C@@]1(O)CS | -67 ± 3 | 191 ± 9 |
| O.SCc1ccno1 | -57 ± 2 | 211 ± 2 |
| CS.Oc1ccno1 | -19 ± 2 | 251 ± 3 |
| OC1(CS)C[C]NO1 | 79 ± 2 | 254 ± 2 |

---

# CNC(S)C=O.NCS/C=C\F

| product | reaction energy (kJ/mol) | barrier (kJ/mol) |
|---|---|---|
| CN/C(S)=C/OC(CF)SCN | -31 ± 4 | 174 ± 4 |
| CN[C@@H](S)[C@H](O)NCS/C=C\F | -56 ± 4 | 175 ± 4 |

---

# CCC(=C=O)CBr

| product | reaction energy (kJ/mol) | barrier (kJ/mol) |
|---|---|---|
| C=C(CC)C(=O)Br | -47 ± 2 | 125 ± 2 |
| O=CC1(CBr)CC1 | 15 ± 2 | 256 ± 9 |
| CC/C(C=O)=C\Br | -13 ± 2 | 274 ± 2 |
| C=C.OC#CCBr | 246 ± 2 | 302 ± 2 |
| C=C(CBr)C(C)=O | -29 ± 2 | 349 ± 2 |
| OC1=C(CBr)CC1 | 45 ± 2 | 356 ± 2 |

---

# CNP(C)C(O)CCSN

| product | reaction energy (kJ/mol) | barrier (kJ/mol) |
|---|---|---|
| CNP(C)C(O)CC=S.N | 44 ± 3 | 249 ± 3 |
| C=CC(O)P(C)NC.NS | 107 ± 3 | 352 ± 3 |
| C/N=P/C.NSCCCO | 113 ± 3 | 379 ± 3 |
| CCSN.CNP(C)C=O | 63 ± 3 | 382 ± 3 |

---

# N[C@@]1(O)CC=CN[C@@H]1F

| product | reaction energy (kJ/mol) | barrier (kJ/mol) |
|---|---|---|
| N.O=C1CC=CNC1F | 52 ± 3 | 172 ± 3 |
| F.NC1(O)C=NC=CC1 | 75 ± 3 | 209 ± 3 |
| N=C1CC=CNC1F.O | 62 ± 3 | 247 ± 3 |